Lowest calculated barriers found (electronic energies, gas phase; reactants and products apart; closed-shell steps only)

CON(C)O.NC/C(S)=C\Cl
* CON(C)OC(S)(CN)CCl, barrier 51.4 ± 0.8 kcal/mol, ΔE = -15.9 ± 0.8 kcal/mol  (addition)


C=CC(C)(F)/C=C\CC
* C/C=C/[C@@H]1[C@H](C)[C@]1(C)F, barrier 38.9 ± 0.6 kcal/mol, ΔE = +3.2 ± 0.6 kcal/mol
* C/C=C\[C@@H]1[C@H](C)[C@]1(C)F, barrier 42.7 ± 0.6 kcal/mol, ΔE = +4.5 ± 0.6 kcal/mol
* C/C=C/[C@@H]1CC[C@@]1(C)F, barrier 58.6 ± 2.1 kcal/mol, ΔE = -4.2 ± 0.6 kcal/mol
* C=C/C(C)=C/C=C\C.F, barrier 72.7 ± 0.7 kcal/mol, ΔE = +3.9 ± 0.6 kcal/mol  (loss of hydrogen fluoride)